Calculated reactions, lowest barriers found (gas phase, electronic energies; reactants and products apart; closed-shell steps only)

Reactant: O=NC1(OC(=O)F)CN1
Product: C=[NH+]/C(=N/[O-])OC(=O)F
Barrier: 33.3 ± 0.6 kcal/mol
Reaction energy: 10.9 ± 0.8 kcal/mol

Reactant: O=NC1(OC(=O)F)CN1
Product: O=C(O)F.O=NC1=NC1
Barrier: 40.6 ± 0.6 kcal/mol
Reaction energy: 30.4 ± 0.6 kcal/mol

Reactant: O=NC1(OC(=O)F)CN1
Product: O=NC(=O)CNC(=O)F
Barrier: 43.3 ± 0.6 kcal/mol
Reaction energy: -24.9 ± 2.1 kcal/mol

Reactant: O=NC1(OC(=O)F)CN1
Product: N=C(COC(=O)F)N=O
Barrier: 53.4 ± 0.7 kcal/mol
Reaction energy: -12.2 ± 0.6 kcal/mol

Reactant: O=NC1(OC(=O)F)CN1
Product: O=C=O.[O-]N(F)C1=[NH+]C1
Barrier: 68.3 ± 0.6 kcal/mol
Reaction energy: 40.4 ± 0.6 kcal/mol

Reactant: O=NC1(OC(=O)F)CN1
Product: O=C(O)F.O=NC1=CN1
Barrier: 71.0 ± 0.7 kcal/mol
Reaction energy: 58.6 ± 0.6 kcal/mol

Reactant: C[C@@H]1C[C@@H](N)[C@H]1CN
Product: C=C1[C@H](C)C[C@H]1N.N
Barrier: 72.4 ± 0.6 kcal/mol
Reaction energy: 15.0 ± 0.6 kcal/mol

Reactant: C[C@@H]1C[C@@H](N)[C@H]1CN
Product: CC(C)C(C=N)CN
Barrier: 88.9 ± 0.6 kcal/mol
Reaction energy: -6.6 ± 0.6 kcal/mol

Reactant: C[C@@H]1C[C@@H](N)[C@H]1CN
Product: CC(CC=N)CCN
Barrier: 91.7 ± 0.6 kcal/mol
Reaction energy: -5.3 ± 0.6 kcal/mol

Reactant: C[C@@H]1C[C@@H](N)[C@H]1CN
Product: C=N.C[C@H]1C[C@H](N)C1
Barrier: 106.6 ± 0.6 kcal/mol
Reaction energy: 23.5 ± 0.6 kcal/mol

Reactant: CCCC(C#CO)CC
Product: C=C.CCCC=C=CO
Barrier: 55.7 ± 0.4 kcal/mol
Reaction energy: 19.2 ± 0.4 kcal/mol

Reactant: CCCC(C#CO)CC
Product: CCCC(C=C=O)CC
Barrier: 60.8 ± 0.4 kcal/mol
Reaction energy: -29.7 ± 0.4 kcal/mol

Reactant: CCCC(C#CO)CC
Product: CCCC1C=C(O)CC1
Barrier: 77.6 ± 2.0 kcal/mol
Reaction energy: -38.6 ± 0.4 kcal/mol

Reactant: CCCC(C#CO)CC
Product: CCC[C@@H]1/C(=C\O)[C@H]1C
Barrier: 77.9 ± 2.0 kcal/mol
Reaction energy: -6.6 ± 0.4 kcal/mol

Reactant: CCC#CP(Cl)CCCCl
Product: C=CCCl.CCC=C=PCl
Barrier: 51.0 ± 0.7 kcal/mol
Reaction energy: 27.9 ± 0.7 kcal/mol

Reactant: CCC#CP(Cl)CCCCl
Product: C=CCP(Cl)C#CCC.Cl
Barrier: 61.0 ± 0.7 kcal/mol
Reaction energy: 19.3 ± 0.7 kcal/mol

Reactant: CCC#CP(Cl)CCCCl
Product: CCC#C/P=C/CCCl.Cl
Barrier: 62.6 ± 0.7 kcal/mol
Reaction energy: 36.4 ± 0.7 kcal/mol

Reactant: CCC#CP(Cl)CCCCl
Product: CC=C=C=PCCCCl.Cl
Barrier: 62.9 ± 0.7 kcal/mol
Reaction energy: 40.5 ± 0.7 kcal/mol

Reactant: CCC#CP(Cl)CCCCl
Product: CCC1=[C-]CCC[P+]1(Cl)Cl
Barrier: 67.0 ± 0.8 kcal/mol
Reaction energy: 15.6 ± 0.7 kcal/mol

Reactant: C=CC(=S)C#N.CC/C(Cl)=C/N
Product: CC[C@@](Cl)(C=N)[C@@H](C)C(=S)C#N
Barrier: 30.8 ± 0.8 kcal/mol
Reaction energy: -17.9 ± 0.8 kcal/mol

Reactant: C=CC(=S)C#N.CC/C(Cl)=C/N
Product: C=CC(=S)C(=N)C(Cl)(C=N)CC
Barrier: 35.6 ± 0.8 kcal/mol
Reaction energy: -3.6 ± 0.8 kcal/mol

Reactant: CCC1CC(=O)N(S)C1
Product: CCC1C=C(O)N(S)C1
Barrier: 78.0 ± 0.7 kcal/mol
Reaction energy: 24.6 ± 0.6 kcal/mol

Reactant: CCC1CC(=O)N(S)C1
Product: CCC(C=C=O)CNS
Barrier: 80.7 ± 0.6 kcal/mol
Reaction energy: 35.6 ± 0.6 kcal/mol

Reactant: CCC1CC(=O)N(S)C1
Product: C=C(CC)C/C(O)=N/S
Barrier: 88.2 ± 2.1 kcal/mol
Reaction energy: 23.0 ± 0.6 kcal/mol

Reactant: CCC1CC(=O)N(S)C1
Product: CCC(/C=N/S)CC=O
Barrier: 89.8 ± 0.6 kcal/mol
Reaction energy: 28.2 ± 0.6 kcal/mol

Reactant: C=NC/N=C(/C)CCC
Product: C#N.C=NC(C)CCC
Barrier: 45.3 ± 0.7 kcal/mol
Reaction energy: 5.5 ± 0.6 kcal/mol

Reactant: C=NC/N=C(/C)CCC
Product: CCCC1(C)C=NCN1
Barrier: 64.5 ± 0.6 kcal/mol
Reaction energy: -17.2 ± 0.6 kcal/mol

Reactant: C=NC/N=C(/C)CCC
Product: C=N[CH-]/[NH+]=C(/C)CCC
Barrier: 76.5 ± 0.6 kcal/mol
Reaction energy: 21.9 ± 0.6 kcal/mol

Reactant: C=NC/N=C(/C)CCC
Product: C=N/C=N/C(=C)C.CC
Barrier: 79.8 ± 0.6 kcal/mol
Reaction energy: 17.4 ± 0.6 kcal/mol

Reactant: C=NC/N=C(/C)CCC
Product: C=CC.C=NC/N=C/C
Barrier: 84.0 ± 2.1 kcal/mol
Reaction energy: 26.9 ± 0.6 kcal/mol

Reactant: C=NC/N=C(/C)CCC
Product: CCC1CNCN=C1C
Barrier: 92.4 ± 0.7 kcal/mol
Reaction energy: -18.6 ± 0.6 kcal/mol

Reactant: N/N=C(/O)CCl.O/C(F)=C/OP
Product: NN[C@@](O)(CCl)[C@@H](OP)C(=O)F
Barrier: 7.8 ± 0.8 kcal/mol
Reaction energy: -35.8 ± 0.8 kcal/mol

Reactant: N/N=C(/O)CCl.O/C(F)=C/OP
Product: N[NH+]([C-](O)CCl)C(OP)C(=O)F
Barrier: 44.1 ± 0.8 kcal/mol
Reaction energy: 40.7 ± 0.8 kcal/mol

Reactant: C=NC/C(=C\O)N(C)C(=C)C
Product: C=C(C)N(C)C1=COCNC1
Barrier: 37.6 ± 0.8 kcal/mol
Reaction energy: -8.4 ± 0.8 kcal/mol

Reactant: C=NC/C(=C\O)N(C)C(=C)C
Product: C#CC.C=NC/C(CO)=N\C
Barrier: 76.6 ± 0.8 kcal/mol
Reaction energy: 35.2 ± 0.8 kcal/mol

Reactant: OC1CCOCCO1
Product: O=CCCOCCO
Barrier: 46.1 ± 0.3 kcal/mol
Reaction energy: 2.7 ± 0.3 kcal/mol

Reactant: OC1CCOCCO1
Product: C1=COCCOC1.O
Barrier: 72.4 ± 0.3 kcal/mol
Reaction energy: 17.2 ± 0.3 kcal/mol

Reactant: OC1CCOCCO1
Product: C=COCCC(O)O
Barrier: 75.3 ± 0.3 kcal/mol
Reaction energy: 3.8 ± 0.3 kcal/mol

Reactant: OC1CCOCCO1
Product: C=COC(O)CCO
Barrier: 75.6 ± 0.3 kcal/mol
Reaction energy: 5.8 ± 0.3 kcal/mol

Reactant: OC1CCOCCO1
Product: CCOCCOC=O
Barrier: 82.3 ± 0.3 kcal/mol
Reaction energy: -7.5 ± 0.3 kcal/mol

Reactant: OC1CCOCCO1
Product: OCC1COCCO1
Barrier: 102.9 ± 0.4 kcal/mol
Reaction energy: 3.8 ± 0.3 kcal/mol

Reactant: C/C=C/C(C)C(O)=S
Product: C/C=C/C(C)C(=O)S
Barrier: 28.8 ± 0.6 kcal/mol
Reaction energy: -2.5 ± 0.6 kcal/mol

Reactant: C/C=C/C(C)C(O)=S
Product: C/C=C\CC.O=C=S
Barrier: 40.2 ± 0.6 kcal/mol
Reaction energy: -6.8 ± 0.6 kcal/mol

Reactant: C/C=C/C(C)C(O)=S
Product: C/C=C/CC.O=C=S
Barrier: 40.3 ± 0.6 kcal/mol
Reaction energy: -7.9 ± 0.6 kcal/mol

Reactant: C/C=C/C(C)C(O)=S
Product: C=C[C@@H]1[C@@H](C)[C@@]1(O)S
Barrier: 57.3 ± 0.6 kcal/mol
Reaction energy: 24.1 ± 0.6 kcal/mol

Reactant: C/C=C/C(C)C(O)=S
Product: C[C@@H]1C[C@H](C)C(=O)S1
Barrier: 62.7 ± 2.1 kcal/mol
Reaction energy: -24.4 ± 0.6 kcal/mol

Reactant: N=CCCC(=O)O.[CH2-][S+](C)C
Product: CSC.[CH2-]/[NH+]=C\CCC(=O)O
Barrier: 51.1 ± 0.8 kcal/mol
Reaction energy: -15.2 ± 0.8 kcal/mol